Isomers, calculated energies in kcal/mol (gas phase, no zero-point energy; best shapes found; machine-learned potential, ±0.7 kcal/mol)

N#CC1CCOCSC1=O  0.0
N#CC1(C(O)=S)CCOC1  1.9
N#CC1=C(O)SCOCC1  7.2
C=C/C(C#N)=C(/O)SCO  13.1
N=C=C1CCOCSC1=O  20.0
N#CC(=C=O)CCOCS  23.4

C=C=C(C)C(=O)CC=N  0.0
C=C(C#CCC=N)OC  26.8
C=C=C=C(CC=N)OC  32.1
C=CNC(=C)C#COC  40.0
COC1C#CCC(=N)C1  42.9
CO[C@@]12C#CC[C@@H](C1)N2  68.0